Loss of hydrogen sulfide: 12 computed examples (electronic energies, gas phase; products apart; closed-shell steps only)

(barrier, reaction energy; kcal/mol)
CNCCN(C)S | C=NCCNC.S | 63.8 ± 2.1 | 5.0 ± 0.5
COC(N)(S)/C=C/N | COC(=N)/C=C/N.S | 22.7 ± 0.6 | 0.4 ± 0.6
CNC1(S)NCCN1 | CNC1=NCCN1.S | 51.6 ± 0.6 | -0.7 ± 0.6
CCN(C)C(C)(C)S | C=C(C)N(C)CC.S | 34.0 ± 0.6 | 16.3 ± 0.6
CC(S)(S)C(C)(Br)N=O | CC(=S)C(C)(Br)N=O.S | 38.9 ± 0.7 | 15.5 ± 0.6
C[C@@]1(O)CC[C@@H](CS)N1 | C=C1CCC(C)(O)N1.S | 78.3 ± 0.7 | 14.9 ± 0.6
CC(S)CC(=O)C=C=N | C/C=C/C(=O)C=C=N.S | 65.5 ± 0.6 | 20.8 ± 0.6
CC(=S)OCCS | C=COC(C)=S.S | 74.7 ± 0.5 | 21.6 ± 0.5
CC(C)C(C)(S)CO | C=C(CO)C(C)C.S | 63.3 ± 0.6 | 22.7 ± 0.6
CN=C=C(S)C(C)F | C=NC#CC(C)F.S | 67.5 ± 0.6 | 33.3 ± 0.6
C/C(Br)=C(\Cl)PS | C=C(Br)C(=P)Cl.S | 62.4 ± 0.5 | 35.8 ± 0.5
OC(=S)CCS | C=CC(O)=S.S | 70.2 ± 0.4 | 19.2 ± 0.4